Calculated reaction energies (gas phase, no zero-point energy; products apart; closed-shell steps only; ±3 kJ/mol)

CC1=NOCC1(O)CN
→ CC(=N)C(O)(C=O)CN: reaction energy -105 kJ/mol
→ Cc1nocc1CN.O: reaction energy -21 kJ/mol
→ C=N.CC1=C(O)CON1: reaction energy +187 kJ/mol
→ CC1=NOC/C1=C\N.O: reaction energy +28 kJ/mol
→ CC1=NOC/C1=C/N.O: reaction energy +41 kJ/mol
→ C[C@@]12NOC[C@]1(CN)O2: reaction energy +105 kJ/mol
→ C=C1NOCC1(O)CN: reaction energy +77 kJ/mol
→ CC1=NOCC1=O.CN: reaction energy +61 kJ/mol

C[C@@H](Cl)[C@@](C)(CF)CCN
→ C=CC(C)(CF)CCN.Cl: reaction energy +87 kJ/mol
→ C[C@H](CCN)[C@@](C)(Cl)CF: reaction energy +8 kJ/mol
→ C=N.CC(Cl)C(C)(C)CF: reaction energy +82 kJ/mol
→ C[C@@H](Cl)C[C@@](C)(F)CCN: reaction energy -22 kJ/mol
→ C[C@@]1(CCN)CC[C@H]1Cl.F: reaction energy +57 kJ/mol

C=C=C1OC(=S)CC1=N
→ C#CC1=C(N)CC(=S)O1: reaction energy -3 kJ/mol
→ C=C=C1OC(=S)[C@@H]2N[C@H]12: reaction energy +72 kJ/mol
→ C=C=C(O)C(=N)C=C=S: reaction energy +70 kJ/mol
→ C=CC(=O)C(=N)C=C=S: reaction energy -30 kJ/mol
→ C=C=C(C#N)OC(C)=S: reaction energy +20 kJ/mol
→ S=C1CC2=NCC=C2O1: reaction energy -106 kJ/mol

C=C(N)C#C/N=N\C=N
→ C=C(N)C1=C=NN=CN1: reaction energy -58 kJ/mol

CC1=CC1N=C=C=C=O
→ CC1(C(=C=O)C#N)C=C1: reaction energy -63 kJ/mol

N[C@@H]1NC(=S)[C@@H]2CCCP12
→ [NH3+][C@@H]1N=C([S-])[C@@H]2CCCP12: reaction energy +149 kJ/mol
→ N=CP1CCCC1C(N)=S: reaction energy +33 kJ/mol